Loss of ammonia, calculated (gas phase, no zero-point energy; products apart; closed-shell steps only; ±0.6 kcal/mol)

reaction energy, barrier in kcal/mol
- C=NC1(C)CCN1N → C=NC1(C)CC=N1.N: -6.3, 71.2
- NN/C(CCO)=C(/N)O → N.N=C(CCO)C(N)=O: -36.5, 21.8
- NC(O)C(=O)CCF → N.O=CC(=O)CCF: 16.7, 39.4
- C=C(C)C(Br)C(N)N → C=C(C)C(Br)C=N.N: 14.9, 55.3
- C=C1NCC(N)N1 → C=C1NC=CN1.N: 14.2, 74.2
- CCC[C@H](C)[C@H](N)F → CCC/C(C)=C/F.N: 23.0, 84.2
- CC(F)(/C=C/N)CCN → C=CC(C)(F)/C=C/N.N: 15.4, 68.0
- NC(=O)CC(=O)CO → N.O=C1COC(=O)C1: 11.7, 49.4
- COC(C)N(C)NCN → C=NN(C)C(C)OC.N: 7.9, 53.2
- CC1=COCNC1N → CC1=COCN=C1.N: 12.1, 57.4
- C=NC(C)CCON → C=NC(C)CC=O.N: -32.9, 79.5
- CCOC(C)C(=N)N → CCOC(C)=C=N.N: 41.2, 84.8
- C/N=C(/ON)C(=N)N → C/N=C(\C#N)ON.N: 15.1, 63.2